Computed reactions and their energies (gas phase, no zero-point energy; relative to separate molecules; ±0.8 kcal/mol)

Reactant: C#COPCF.FC1(S)CCN1
Product: FCPO[C]CSC1(F)CCN1
Reaction energy: 1 kcal/mol

Reactant: C#COPCF.FC1(S)CCN1
Product: C=C(OPCF)SC1(F)CCN1
Reaction energy: -47 kcal/mol